Computed reactions and barriers (electronic energies, gas phase; reactants and products apart; closed-shell steps only)

N/C=C1/O[C@]2(Cl)O[PH:1][C@@:2]1(N)[O:3]2>>N/C=C1/OC(Cl)([OH:3])O[P:1]=[C:2]1N
broken P1-H4, C2-O3; formed O3-H4
activation energy 115 ± 3 kJ/mol   ΔE = -37 ± 3 kJ/mol

N[C@:3]12O[C@](Cl)(O/C1=C/[NH2:1])O[PH:2]2>>N[C:3]1=C(C=[NH:1])OC(Cl)(O[PH2:2])O1
broken N1-H4, P2-C3; formed P2-H4
activation energy 277 ± 3 kJ/mol   ΔE = 37 ± 3 kJ/mol

* * *

C[C@@H:1]1C(Cl)=N[C@H:2]1C=C=O>>C/[CH:1]=C(Cl)/N=[CH:2]/C=C=O
broken C1-C2
activation energy 110 ± 3 kJ/mol   ΔE = -44 ± 3 kJ/mol

C[C@@H]1[C:1]([Cl:2])=[N:3][C@H:4]1C=[C:5]=O>>CC([C:1]#[N:3])/[CH:4]=C\[C:5](=O)[Cl:2]
broken C1-Cl2, N3-C4; formed Cl2-C5
activation energy 193 ± 3 kJ/mol   ΔE = -136 ± 3 kJ/mol

C[C@@H:1]1C(Cl)=N[C@H]1[CH:2]=[C:3]=O>>C[C@:1]12C(Cl)=N[C@H]1[C@H:2]2[CH:3]=O
broken C1-H4; formed C1-C2, C3-H4
activation energy 247 ± 9 kJ/mol   ΔE = 84 ± 3 kJ/mol

C[C@@H:1]1C(Cl)=[N:2][C@H]1[CH:3]=[C:4]=O>>C[C:1]1=C(Cl)[N:2]2C1[CH2:3][C:4]2=O
broken C1-H5; formed N2-C4, C3-H5
activation energy 267 ± 3 kJ/mol   ΔE = 13 ± 3 kJ/mol

C[C@@H]1[C:1](Cl)=N[C@H:2]1[CH:3]=C=[O:4]>>C[C@@H]1[C@@:1](Cl)([O:4]C#[CH:3])N=[CH:2]1
broken C2-C3; formed C1-O4
activation energy 273 ± 3 kJ/mol   ΔE = 185 ± 3 kJ/mol

* * *

C([O:3][CH2:2][OH:1])=[S:4]>>C(=[O:3])[SH:4].[O:1]=[CH2:2]
broken O1-H5, C2-O3; formed S4-H5
activation energy 105 ± 1 kJ/mol   ΔE = 66 ± 1 kJ/mol

O[CH2:1][O:2]C=[S:3]>>O[CH2:1][S:3]C=[O:2]
broken C1-O2; formed C1-S3
activation energy 181 ± 1 kJ/mol   ΔE = -26 ± 1 kJ/mol

C(O[CH:2]=[S:3])[OH:1]>>C1O[CH:2]([SH:3])[O:1]1
broken O1-H4; formed O1-C2, S3-H4
activation energy 259 ± 2 kJ/mol   ΔE = 95 ± 2 kJ/mol

S=[CH:4][O:3][CH2:2][OH:1]>>S=[CH:4][OH:1].[CH2:2]=[O:3]
broken O1-C2, O3-C4; formed O1-C4
activation energy 270 ± 2 kJ/mol   ΔE = 70 ± 2 kJ/mol

C(O[CH:2]=[S:3])[OH:1]>>C1O[CH2:2][S:3][O:1]1
broken O1-H4; formed O1-S3, C2-H4
activation energy 365 ± 8 kJ/mol   ΔE = 84 ± 2 kJ/mol

S=CO[CH2:2][OH:1]>>S=CO[CH:2]=[O:1].[H:3][H:4]
broken O1-H3, C2-H4; formed H3-H4
activation energy 401 ± 2 kJ/mol   ΔE = 97 ± 2 kJ/mol

* * *

C[C@H]1COC(=[CH2:1])[C@@H:2]1[S:3]C(Cl)=[S:4]>>CC1COC([CH2:1][S:4]C(Cl)=[S:3])=[CH:2]1
broken C2-S3; formed C1-S4
activation energy 107 ± 3 kJ/mol   ΔE = -7 ± 3 kJ/mol

C=C1OC[C@H:1](C)[C@H:2]1[S:3]C(Cl)=[S:4]>>C=C1OC[C:1](C)=[CH:2]1.ClC(=[S:3])[SH:4]
broken C1-H5, C2-S3; formed S4-H5
activation energy 166 ± 3 kJ/mol   ΔE = 73 ± 3 kJ/mol

C=C1OC[C@H]([CH3:1])[C@H]1S[C:2](Cl)=[S:3]>>C=C1OC[C@H]2[C@H]1S[C@:2](Cl)([SH:3])[CH2:1]2
broken C1-H4; formed C1-C2, S3-H4
activation energy 333 ± 3 kJ/mol   ΔE = 7 ± 3 kJ/mol

C=[C:1]1[O:2]C[C@H](C)[C@H:3]1SC(=S)Cl>>C=[C:1]=[C:3](SC(=S)Cl)C(C)C[OH:2]
broken C1-O2, C3-H4; formed O2-H4
activation energy 339 ± 3 kJ/mol   ΔE = 109 ± 3 kJ/mol

* * *

O=c1o[nH][cH:1]c1[OH:2].S=CC(S)[CH:4]=[CH2:3]>>O=C1ON[C@H:1]([C@H:4]([C@@H](S)C=S)[CH3:3])C1=[O:2]
broken O2-H5; formed C1-C4, H5-C3
activation energy 133 ± 4 kJ/mol   ΔE = -82 ± 4 kJ/mol

O=c1o[nH][cH:1]c1[OH:2].S=CC(S)[CH:4]=[CH2:3]>>O=C1ON[C@@H:1]([CH2:3][CH2:4][C@H](S)C=S)C1=[O:2]
broken O2-H5; formed C1-C3, H5-C4
activation energy 147 ± 4 kJ/mol   ΔE = -80 ± 4 kJ/mol

Oc1c[nH]o[c:2]1=[O:1].S=C[CH:4](S)C=[CH2:3]>>OC1=CNO[C:2]1([OH:1])[CH2:3]/C=[C:4](/S)C=S
broken C4-H5; formed O1-H5, C2-C3
activation energy 161 ± 4 kJ/mol   ΔE = -5 ± 4 kJ/mol

C=CC(S)[CH:2]=[S:3].O=c1o[nH]cc1[OH:1]>>C=CC(S)[CH2:2][S:3][O:1]c1c[nH]oc1=O
broken O1-H4; formed O1-S3, H4-C2
activation energy 214 ± 4 kJ/mol   ΔE = -2 ± 4 kJ/mol

Oc1c(=[O:1])o[nH][cH:2]1.S=CC(S)[CH:4]=[CH2:3]>>OC1=C2ON[C@@H:2]1[CH2:3][C@@H:4]([C@@H](S)C=S)[O:1]2
formed O1-C4, C2-C3
activation energy 265 ± 4 kJ/mol   ΔE = 213 ± 4 kJ/mol

Oc1c(=[O:1])o[nH][cH:2]1.S=CC(S)[CH:4]=[CH2:3]>>OC1=C2ON[C@@H:2]1[C@H:4]([C@@H](S)C=S)[CH2:3][O:1]2
formed O1-C3, C2-C4
activation energy 298 ± 4 kJ/mol   ΔE = 235 ± 4 kJ/mol

* * *

CC/C(=C(\OC)[CH2:2][SiH3:3])[CH3:1]>>CCC(C(OC)=[CH2:2])=[CH2:1].[SiH4:3]
broken C1-H4, C2-Si3; formed Si3-H4
activation energy 265 ± 3 kJ/mol   ΔE = 107 ± 3 kJ/mol

CC/C(C)=C(/C[SiH3:1])[O:2][CH3:3]>>CC/C(C)=C(/C[SiH2:1][CH3:3])[OH:2]
broken Si1-H4, O2-C3; formed Si1-C3, O2-H4
activation energy 392 ± 9 kJ/mol   ΔE = -101 ± 3 kJ/mol

CC/C(C)=[C:1](\OC)[CH2:2][SiH3:3]>>CC/C(C)=[C:1](\OC)[SiH2:3][CH3:2]
broken C1-C2, Si3-H4; formed C1-Si3, C2-H4
activation energy 466 ± 9 kJ/mol   ΔE = -29 ± 3 kJ/mol

* * *

C=[N:1][S:2][C@:3]1(C)[O:4][C@@H:5]1[OH:6]>>C=[NH+:1][S-:2].C[C:3](=[O:4])[CH:5]=[O:6]
broken S2-C3, O4-C5, O6-H7; formed N1-H7
activation energy 95 ± 2 kJ/mol   ΔE = 33 ± 2 kJ/mol

C=NS[C@]1(C)[O:1][C@@H:2]1[OH:3]>>C=NSC(C)([OH:1])[CH:2]=[O:3]
broken O1-C2, O3-H4; formed O1-H4
activation energy 171 ± 2 kJ/mol   ΔE = -67 ± 2 kJ/mol

C=NS[C@:1]1(C)[O:2][C@@H:3]1O>>C=NS[CH:1](C)[C:3](O)=[O:2]
broken C1-O2, C3-H4; formed C1-H4
activation energy 174 ± 2 kJ/mol   ΔE = -144 ± 2 kJ/mol

C[C@@:3]1(S[N:2]=[CH2:1])[C@H](O)[O:4]1>>C[C@:3]12S[N:2]1[CH2:1][O:4][C@H]2O
broken C3-O4; formed C1-O4, N2-C3
activation energy 233 ± 2 kJ/mol   ΔE = -66 ± 2 kJ/mol

C=NS[C@:1]1([CH3:2])[C@H](O)[O:3]1>>C=NS[C:1](C(O)[OH:3])=[CH2:2]
broken C1-O3, C2-H4; formed O3-H4
activation energy 239 ± 2 kJ/mol   ΔE = -37 ± 2 kJ/mol

* * *

C1C[C:2]2([OH:3])C(=[O:1])N=C1[O:4]2>>C1C[C:2](=[O:3])C([OH:1])=NC1=[O:4]
broken C2-O4, O3-H5; formed O1-H5
activation energy 19 ± 3 kJ/mol   ΔE = -231 ± 3 kJ/mol

* * *

CCC(=[C:1]=O)[CH2:2][CH2:3]COC>>CCC([C:1](=O)[CH2:3]COC)=[CH2:2]
broken C2-C3; formed C1-C3
activation energy 350 ± 2 kJ/mol   ΔE = -29 ± 2 kJ/mol

COCC[CH2:3][C:2](=C=O)[CH2:1]C>>COCC[CH:3]=[C:2]=C=O.C[CH3:1]
broken C1-C2, C3-H4; formed C1-H4
activation energy 390 ± 9 kJ/mol   ΔE = 144 ± 2 kJ/mol

* * *

CC(=O)[C:2](O)(C=[CH2:1])[CH2:3][CH3:4]>>CC(=O)/[C:2](O)=C/[CH3:1].[CH2:3]=[CH2:4]
broken C2-C3, C4-H5; formed C1-H5
activation energy 227 ± 2 kJ/mol   ΔE = 73 ± 2 kJ/mol

CCC(C(C)=O)([CH:2]=[CH2:1])[OH:3]>>CC[C@@]1(C(C)=O)[C@H:2]([CH3:1])[O:3]1
broken O3-H4; formed C1-H4, C2-O3
activation energy 297 ± 2 kJ/mol   ΔE = 38 ± 2 kJ/mol

C=CC(O)(CC)C([CH3:1])=[O:2]>>C=CC(O)(CC)C(=[CH2:1])[OH:2]
broken C1-H3; formed O2-H3
activation energy 307 ± 2 kJ/mol   ΔE = 58 ± 2 kJ/mol

CCC(O)(C([CH3:3])=[O:4])[CH:2]=[CH2:1]>>CCC1(O)C(=[CH2:3])[O:4][CH2:1][CH2:2]1
broken C3-H5; formed C1-O4, C2-H5
activation energy 317 ± 8 kJ/mol   ΔE = 11 ± 2 kJ/mol

C=[CH:1][C:2](CC)(C(C)=O)[OH:3]>>C=[C:1]=[C:2](CC)C(C)=O.[OH2:3]
broken C1-H4, C2-O3; formed O3-H4
activation energy 347 ± 2 kJ/mol   ΔE = 92 ± 2 kJ/mol

* * *

C1C2C[C:2](=[O:1])N12.C=C/[CH:3]=C/[SH:4]>>C=C[C@H:3](C=[S:4])[C@:2]1([OH:1])C[C@@H]2CN21
broken S4-H5; formed O1-H5, C2-C3
activation energy 130 ± 3 kJ/mol   ΔE = -13 ± 3 kJ/mol

O=C1N2CC2[CH2:1]1.S/[CH:3]=C/C=[CH2:2]>>O=C1N2C[C@H]2[C@H:1]1[C@H:3](S)/C=C\[CH3:2]
broken C1-H4; formed C1-C3, H4-C2
activation energy 190 ± 9 kJ/mol   ΔE = -82 ± 3 kJ/mol

O=[C:1]1CC2C[N:2]21.S/[CH:4]=C/C=[CH2:3]>>O=[C:1]1C[C@@H]2C[N:2]2[C@H:4](S)/C=C\[CH2:3]1
broken C1-N2; formed C1-C3, N2-C4
activation energy 193 ± 3 kJ/mol   ΔE = -144 ± 3 kJ/mol

C1C2N1C(=[O:1])[CH2:2]2.S/C=C/[CH:4]=[CH2:3]>>S/C=C/[C@H:4]([O:1]C1=[CH:2][C@@H]2CN12)[CH3:3]
broken C2-H5; formed O1-C4, H5-C3
activation energy 202 ± 3 kJ/mol   ΔE = 59 ± 3 kJ/mol

O=C1N2CC2[CH2:1]1.S/[CH:3]=C/C=[CH2:2]>>O=C1N2C[C@H]2[C@H:1]1[CH2:2]/C=C\[CH2:3]S
broken C1-H4; formed C1-C2, H4-C3
activation energy 230 ± 9 kJ/mol   ΔE = -81 ± 3 kJ/mol

* * *

N[C@@:1]1(C#[C:2]Cl)CN[C@@H:3]1[CH2:4]O>>N[C:1](=C=[CH:2]Cl)CN/[CH:3]=[CH:4]/O
broken C1-C3, C4-H5; formed C2-H5
activation energy 175 ± 3 kJ/mol   ΔE = -61 ± 3 kJ/mol

N[C@@]1([C:1]#[C:2]Cl)CN[C@@H]1C[OH:3]>>N[C@@]12CN[C@@H]1C[O:3]/[C:1]2=[CH:2]/Cl
broken O3-H4; formed C1-O3, C2-H4
activation energy 209 ± 3 kJ/mol   ΔE = -133 ± 3 kJ/mol

N[C@@]1([C:1]#[C:2]Cl)CN[C@@H]1C[OH:3]>>N[C@@]12CN[C@@H]1C[O:3][C:2](Cl)=[CH:1]2
broken O3-H4; formed C1-H4, C2-O3
activation energy 343 ± 3 kJ/mol   ΔE = -153 ± 3 kJ/mol